Calculated reactions (electronic energies, gas phase; relative to separate molecules; closed-shell steps only; from a machine-learned potential)

Reactions of NC1=NCC1=S.NCC(F)C12[CH-][S+]1O2

| product | barrier (kJ/mol) | kind |
|---|---|---|
| NC[C@@H](F)[C@H]1OS[C@@H]1[C@@]1(N)N=CC1=S | 180 ± 4 |  |
| N=C1NCC1=S.NC[C@@H](F)[C@]12[CH-][S+]1O2 | 250 ± 9 | hydrogen shift, carried by another molecule |

Reactions of C=C(SN)N(C)C(C)S

| product | barrier (kJ/mol) | kind |
|---|---|---|
| C/C(SN)=[N+](/C)C(C)[S-] | 98 ± 3 | [1,5] hydrogen shift |
| C/N=C(\C)SN.CC=S | 137 ± 3 |  |
| C=C(SN)[NH+](C)C(C)[S-] | 152 ± 3 | [1,3] hydrogen shift |
| CC(=S=N)N(C)C(C)S | 179 ± 3 | [1,4] hydrogen shift |
| C/N=C(\C)SN.C=CS | 233 ± 3 |  |

Reactions of CCC(O)=C=C(C)[SiH2]C

| product | barrier (kJ/mol) | kind |
|---|---|---|
| CCC(=O)/C=C(/C)[SiH2]C | 207 ± 3 | [1,3] hydrogen shift |
| C=C(C#CCC)[SiH2]C.O | 311 ± 3 | loss of water |
| C.CCC(=O)C#C[SiH2]C | 323 ± 3 | loss of methane |
| CC=C=C=C(C)[SiH2]C.O | 340 ± 3 | loss of water |
| CC.C[SiH2]C(C)=C=C=O | 395 ± 3 | loss of ethane |

Reactions of O=CCBr.ON/C=C/F

| product | barrier (kJ/mol) | kind |
|---|---|---|
| O/N=C/[C@@H](F)[C@H](O)CBr | 63 ± 3 | addition |
| OC(CBr)N(O)/C=C/F | 111 ± 3 | addition |
| O/N=C/C(F)OCCBr | 145 ± 3 | addition |
| ONC(CF)O/C=C/Br | 148 ± 3 | addition |

Reactions of CC1CCN=C=C1PN

| product | barrier (kJ/mol) | kind |
|---|---|---|
| CC1CCN=C/C1=P/N | 83 ± 3 | [1,3] hydrogen shift |
| C/C=C(\C#N)PN.C=C | 96 ± 3 | retro-[4+2] cycloaddition |
| CC1CCN=C/C1=P\N | 128 ± 3 | [1,3] hydrogen shift |
| C=CC(C)C(=C=N)PN | 230 ± 3 |  |

Reactions of C=C(O)C(C)=N.NNCC=S

| product | barrier (kJ/mol) | kind |
|---|---|---|
| CC(=N)C(O)CNNCC=S | 242 ± 3 | addition |